Computed barriers and reaction energies (electronic energies, gas phase; products apart)

C[O:2][C@@:1](O)([C@@H]1CO1)[CH2:3][Si:4](C)(C)C → C[O:2][Si:4](C)(C)C.O[C:1](C1CO1)=[CH2:3] (fragmentation): broken C1-O2, C3-Si4; formed O2-Si4; Ea = 184 ± 4 kJ/mol   ΔE = -22 ± 4 kJ/mol

CO[C@@:1](C[Si](C)(C)C)([OH:2])[C@@H:3]1[CH2:4][O:5]1 → CO[C:1](C[Si](C)(C)C)=[O:2].[CH:3](=[CH2:4])[OH:5] (fragmentation): broken C1-C3, O2-H6, C4-O5; formed O5-H6; Ea = 240 ± 9 kJ/mol   ΔE = -82 ± 4 kJ/mol

---

C[O:3][CH:1](CS)[OH:2] → C[OH:3].SC[CH:1]=[O:2] (loss of methanol): broken C1-O3, O2-H4; formed O3-H4; Ea = 190 ± 2 kJ/mol   ΔE = 66 ± 2 kJ/mol

CO[CH:1](C[SH:3])[OH:2] → CO[CH:1]1C[S:3]1.[OH2:2] (loss of water): broken C1-O2, S3-H4; formed C1-S3, O2-H4; Ea = 203 ± 2 kJ/mol   ΔE = 72 ± 2 kJ/mol

CO[CH:1]([OH:2])[CH2:3][SH:4] → CO[CH:1]([CH2:3][OH:2])[SH:4] (rearrangement): broken C1-O2, C3-S4; formed C1-S4, O2-C3; Ea = 319 ± 2 kJ/mol   ΔE = 32 ± 2 kJ/mol

---

C=CCC[C:1](C(=C)C)([OH:2])[O:3]C → C=CCC[C:1](C(=C)C)=[O:2].C[OH:3] (loss of methanol): broken C1-O3, O2-H4; formed O3-H4; Ea = 191 ± 2 kJ/mol   ΔE = 32 ± 2 kJ/mol

COC(O)(CC[CH:3]=[CH2:4])C([CH3:1])=[CH2:2] → COC1(O)CC[CH2:3][CH2:4][CH2:2]C1=[CH2:1] (rearrangement): broken C1-H5; formed C2-C4, C3-H5; Ea = 197 ± 2 kJ/mol   ΔE = -70 ± 2 kJ/mol

C=CCC[C:1](O)(C(C)=[CH2:4])[O:2][CH3:3] → C=CCC[C:1](O)=C(C)[CH3:4].[O:2]=[CH2:3] (loss of formaldehyde): broken C1-O2, C3-H5; formed C4-H5; Ea = 206 ± 2 kJ/mol   ΔE = 61 ± 2 kJ/mol

C=CCC[C:1](OC)([OH:2])[C:3](=C)C → C=CCC[C:1](OC)=[O:2].C=[CH:3]C (loss of propene): broken C1-C3, O2-H4; formed C3-H4; Ea = 333 ± 2 kJ/mol   ΔE = -9 ± 2 kJ/mol

---

COC[C:1](CBr)([OH:2])[O:3]C → COC[C:1](CBr)=[O:2].C[OH:3] (loss of methanol): broken C1-O3, O2-H4; formed O3-H4; Ea = 195 ± 3 kJ/mol   ΔE = 60 ± 3 kJ/mol

CO[C:1](CBr)([OH:2])[CH2:3]OC → CO/[C:1](CBr)=[CH:3]/OC.[OH2:2] (loss of water): broken C1-O2, C3-H4; formed O2-H4; Ea = 303 ± 3 kJ/mol   ΔE = 79 ± 3 kJ/mol

COC[C:1](OC)([OH:2])[CH2:3]Br → COC/[C:1](OC)=[CH:3]\Br.[OH2:2] (loss of water): broken C1-O2, C3-H4; formed O2-H4; Ea = 303 ± 3 kJ/mol   ΔE = 94 ± 3 kJ/mol

CO[C:1](CBr)([OH:2])[CH2:3]OC → CO/[C:1](CBr)=[CH:3]\OC.[OH2:2] (loss of water): broken C1-O2, C3-H4; formed O2-H4; Ea = 318 ± 3 kJ/mol   ΔE = 82 ± 3 kJ/mol

CO[C:1](CBr)([OH:2])[CH2:3]OC → CO[C:1](CBr)=[O:2].CO[CH3:3] (fragmentation): broken C1-C3, O2-H4; formed C3-H4; Ea = 356 ± 3 kJ/mol   ΔE = 13 ± 3 kJ/mol

---

CSC[C:1](c1ccc(Cl)cc1)([OH:2])[O:3]C → CSC[C:1](c1ccc(Cl)cc1)=[O:2].C[OH:3] (loss of methanol): broken C1-O3, O2-H4; formed O3-H4; Ea = 189 ± 4 kJ/mol   ΔE = 43 ± 4 kJ/mol

CO[C:1](c1ccc(Cl)cc1)([OH:2])[CH2:3]SC → CO/[C:1](c1ccc(Cl)cc1)=[CH:3]\SC.[OH2:2] (loss of water): broken C1-O2, C3-H4; formed O2-H4; Ea = 292 ± 4 kJ/mol   ΔE = 77 ± 4 kJ/mol

CO[C:1](CSC)([OH:2])[c:3]1ccc(Cl)cc1 → CO[C:1](CSC)=[O:2].Clc1cc[cH:3]cc1 (fragmentation): broken C1-C3, O2-H4; formed C3-H4; Ea = 334 ± 4 kJ/mol   ΔE = 3 ± 4 kJ/mol

CSCC(O)(O[CH3:1])c1c[cH:3]c(Cl)c[cH:2]1 → CSC[C@]1(O)O[CH2:1][C@H:2]2C=C(Cl)[CH2:3]C=C12 (rearrangement): broken C1-H4; formed C1-C2, C3-H4; Ea = 435 ± 4 kJ/mol   ΔE = 59 ± 4 kJ/mol

---

C[O:1][C:2](C)(O)[SiH3:3] → C[O:1][SiH2:3][CH:2](C)O (rearrangement): broken O1-C2, Si3-H4; formed O1-Si3, C2-H4; Ea = 174 ± 2 kJ/mol   ΔE = -129 ± 2 kJ/mol

C[O:1][C:2](C)([SiH3])[OH:3] → C[C:2]([SiH3])=[O:3].C[OH:1] (loss of methanol): broken O1-C2, O3-H4; formed O1-H4; Ea = 183 ± 2 kJ/mol   ΔE = 49 ± 2 kJ/mol

C[C:1](O)([O:2]C)[SiH3:3] → C[C:1](O)=[SiH2:3].C[OH:2] (loss of methanol): broken C1-O2, Si3-H4; formed O2-H4; Ea = 267 ± 2 kJ/mol   ΔE = 158 ± 2 kJ/mol

COC(C)([OH:1])[SiH3:2] → COC1(C)[O:1][SiH2:2]1.[H:3][H:4] (loss of hydrogen): broken O1-H3, Si2-H4; formed O1-Si2, H3-H4; Ea = 269 ± 2 kJ/mol   ΔE = 94 ± 2 kJ/mol

CO[C:1]([SiH3])([OH:2])[CH3:3] → CO[C:1]([SiH3])=[O:2].[CH4:3] (loss of methane): broken C1-C3, O2-H4; formed C3-H4; Ea = 330 ± 2 kJ/mol   ΔE = -25 ± 2 kJ/mol

---

COC(=O)C[C:1](P(C)C)([OH:2])[O:3]C → COC(=O)C[C:1](P(C)C)=[O:2].C[OH:3] (loss of methanol): broken C1-O3, O2-H4; formed O3-H4; Ea = 197 ± 4 kJ/mol   ΔE = 50 ± 4 kJ/mol

CO[C:2](CC(O)(O[CH3:1])P(C)C)=[O:3] → CO[C@:2]1([OH:3])C[C@@](O)(P(C)C)O[CH2:1]1 (rearrangement): broken C1-H4; formed C1-C2, O3-H4; Ea = 357 ± 4 kJ/mol   ΔE = 30 ± 4 kJ/mol

COC(=O)C[C:1](P(C)C)([OH:2])[O:3][CH3:4] → COC(=O)C[C:1]#P(C)C.[O:3]=[CH2:4].[OH2:2] (fragmentation): broken C1-O2, C1-O3, C4-H5; formed O2-H5; Ea = 408 ± 4 kJ/mol   ΔE = 328 ± 4 kJ/mol

---

CO[C:1](C)([OH:2])[O:3]C → CO[C:1](C)=[O:2].C[OH:3] (loss of methanol): broken C1-O3, O2-H4; formed O3-H4; Ea = 160 ± 1 kJ/mol   ΔE = -4 ± 1 kJ/mol

CO[C:1](OC)([CH3:2])[OH:3] → CO[C:1](OC)=[CH2:2].[OH2:3] (loss of water): broken C1-O3, C2-H4; formed O3-H4; Ea = 256 ± 1 kJ/mol   ΔE = 100 ± 1 kJ/mol

CO[C:1](C)([O:2][CH3:3])[OH:4] → CO[C:1](C)=[O:4].[H:5][H:6].[O:2]=[CH2:3] (fragmentation): broken C1-O2, C3-H5, O4-H6; formed H5-H6; Ea = 270 ± 1 kJ/mol   ΔE = 118 ± 1 kJ/mol

C[C:1](O)([O:2]C)[O:3][CH3:4] → C[C:1](O)=[O:3].C[O:2][CH3:4] (loss of acetic acid): broken C1-O2, O3-C4; formed O2-C4; Ea = 300 ± 1 kJ/mol   ΔE = -7 ± 1 kJ/mol

CO[C:1](OC)([CH3:2])[OH:3] → CO[C:1](OC)=[O:3].[CH4:2] (loss of methane): broken C1-C2, O3-H4; formed C2-H4; Ea = 317 ± 1 kJ/mol   ΔE = -36 ± 1 kJ/mol

CO[C:1](O)([O:2]C)[CH3:3] → CO[C:1](O)=[CH2:3].C[OH:2] (loss of methanol): broken C1-O2, C3-H4; formed O2-H4; Ea = 318 ± 1 kJ/mol   ΔE = 105 ± 1 kJ/mol